Easiest reactions found, calculated (gas phase, electronic energies; products apart; machine-learned potential, ±1.2 kcal/mol)

# O=C[C@@H]1C(=O)N[C@H]1c1ccc(C(F)(F)F)cc1

| product | barrier (kcal/mol) | reaction energy (kcal/mol) |
|---|---|---|
| N=C=O.O=C/C=C/c1ccc(C(F)(F)F)cc1 | 46 | 5 |
| O=C=NC(/C=C\O)c1ccc(C(F)(F)F)cc1 | 49 | 2 |
| O=C[C@@H]1C(O)=N[C@H]1c1ccc(C(F)(F)F)cc1 | 65 | 17 |